Reactions found by calculation (gas phase, electronic energies; reactants and products apart; from a machine-learned potential)

CC(C1CP1)=[S:4].C[N:1]1[O:2][C:3]1(C)O → C[C-](C1CP1)/[S+:4]=[N:1]/C.C[C:3](O)=[O:2] (exchange): broken N1–O2, N1–C3; formed N1–S4; barrier 18 ± 1 kcal/mol; ΔE -27 ± 1 kcal/mol

CC(=S)C1[CH2:5][PH:6]1.C[C:4]1(O)[N:2]([CH3:1])[O:3]1 → CC(=S)C([CH2:5][N:2]=[CH2:1])[PH2:6].C[C:4](O)=[O:3] (exchange): broken C1–H7, N2–O3, N2–C4, C5–P6; formed N2–C5, H7–P6; barrier 72 ± 2 kcal/mol; ΔE -54 ± 1 kcal/mol

CC(=S)C1[CH2:3][PH:4]1.CC1(O)[N:1](C)[O:2]1 → CC(=S)[C@H]1[CH2:3][N:1](C)[C@@](C)(O)[O:2][PH:4]1 (two become one): broken N1–O2, C3–P4; formed N1–C3, O2–P4; barrier 74 ± 2 kcal/mol; ΔE -76 ± 1 kcal/mol